Addition, calculated (gas phase, no zero-point energy; relative to separate molecules; closed-shell steps only; machine-learned potential, ±0.8 kcal/mol)

(barrier, reaction energy; kcal/mol)
CNC(=O)SN.C[C@H]1[C@H](F)N1C>>CN[C@](O)(CN1[C@@H](C)[C@@H]1F)SN  73.2  5.9
CNOC(O)=S.N/C=C(\N)CCl>>CNOC(=S)OC(N)(CN)CCl  18.9  -4.8
CC1=NOC1Br.PSCS>>C[C@H]1[C@@H](Br)ON1PSCS  36.4  -25.0
C=C(C)PCBr.O=c1[nH][nH]c(=S)o1>>CC(COc1n[nH]c(=S)o1)PCBr  30.9  -10.7
C/C=C(\C)SN.C=NCNC>>CCC(C)(C/N=C/NC)SN  30.2  -37.4
CC(=O)/C=N\N.O=C1N/C1=C\O>>CC(=O)/C=N\NC(O)C1=C(O)N1  49.9  15.6
C#CC(=O)CF.C/N=C\C(=O)F>>C=NC(C(=C)C(=O)CF)C(=O)F  27.4  -43.2
C=C1PC1O.CC1=CCC1C>>C[C@H]1[C@H](CC2=P[C@@H]2O)C[C@H]1C  22.6  -33.5
CC1=C2PN2N=C1F.N/C=N\C[SiH3]>>CC1=C2PN2N([SiH2]C/N=C\N)C1F  50.8  -26.4
C=CC(C)SN.CC#CN=C=O>>C=C=C(N=C=O)[C@H](C)[C@@H](C)SN  34.5  -27.9